Calculated relative energies of isomers, eV (gas phase, electronic energies; best shapes found; machine-learned potential, ±0.02 eV)

COC(Br)CC#CCBr  0.00
COC(C#CCBr)CBr  0.24
COCC(Br)C#CCBr  0.31

---

CN1CC=[N+]([S-])C1  0.00
CN1C=CN(S)C1  0.13
CN1C=CN=[SH]C1  1.01
[CH2-]/[N+](C)=C\C=N/S  1.18
CN1[CH-][N+](S)=CC1  1.66